Lowest calculated barriers found (electronic energies, gas phase; products apart)

product, reaction energy, barrier (kJ/mol)

Reactions of COC(O)C1=NCCC=N1
CO[C@@H]1O[C@@]12N=CCCN2	74 ± 3	157 ± 3
C=C/N=C(\N=C)C(O)OC	99 ± 3	182 ± 3  (ring opening)
COC(O)C1=NC=CCN1	-19 ± 3	212 ± 3  ([1,5] hydrogen shift)
CO.O=CC1=NCCC=N1	73 ± 3	213 ± 3  (loss of methanol)
C=O.O/C=C1\N=CCCN1	84 ± 3	224 ± 3  (loss of formaldehyde)
C=O.O/C=C1/N=CCCN1	84 ± 3	234 ± 3  (loss of formaldehyde)
CO[C@@H](O)C1=N[C@@H]2C[C@@H]2N1	35 ± 3	270 ± 3
C=O.O=CC1=NCCCN1	24 ± 3	274 ± 3  (loss of formaldehyde)
CO/C(O)=C1\N=CCCN1	27 ± 3	325 ± 3  ([1,3] hydrogen shift)

Reactions of CC(/C=C(/N)O)CC=O
CC(C=C=O)CC=O.N	63 ± 3	166 ± 3  (loss of ammonia)

Reactions of O=C=C(F)CCOCO
O=C1OCOCCC1F	-158 ± 3	183 ± 3
O=C[C@@]1(F)C[C@H]1OCO	-19 ± 3	184 ± 3
O=C(OCO)C1(F)CC1	-129 ± 3	186 ± 9
O=C(O)C1(F)CCOC1	-206 ± 3	204 ± 3
C=O.O=C=C(F)CCO	77 ± 3	207 ± 3  (loss of formaldehyde)
O=COCC/C(F)=C\O	-127 ± 3	236 ± 3